Calculated reactions (gas phase, no zero-point energy; relative to separate molecules; closed-shell steps only)

C(C[CH3:1])C1NS1.NC[C:2]#CS → NC[C@@H:2]([C]S)[CH2:1]CC[C@H]1NS1 (addition): broken C1–H3; formed C1–C2, H3–C2; Ea = 63.5 ± 2.1 kcal/mol

CCCC1S[NH:1]1.NC[C:2]#[C:3]S → CCCC1S[N:1]1/[C:3](S)=[CH:2]/CN (addition): broken N1–H4; formed N1–C3, H4–C2; Ea = 64.3 ± 0.8 kcal/mol

C#C[C@H:1](CF)[C@H:2](SC)[F:3] → C#C/[C:1](CF)=[CH:2]\SC.[FH:3] (loss of hydrogen fluoride): broken C1–H4, C2–F3; formed F3–H4; Ea = 51.3 ± 0.6 kcal/mol

C#C[C@@H:1]([C@@H](F)SC)[CH2:2][F:3] → C#C[C:1](C(F)SC)=[CH2:2].[FH:3] (loss of hydrogen fluoride): broken C1–H4, C2–F3; formed F3–H4; Ea = 63.6 ± 0.6 kcal/mol

C#[C:1][C@@H:2]([C@@H](F)SC)[CH2:3][F:4] → C#[C:1][CH2:3][C@@H:2]([C@@H](F)SC)[F:4] (rearrangement): broken C1–C2, C3–F4; formed C1–C3, C2–F4; Ea = 91.8 ± 0.6 kcal/mol

CCN1C[CH2:1][C:2](CN)([OH:3])C1 → CCN1C[CH:1]=[C:2](CN)C1.[OH2:3] (loss of water): broken C1–H4, C2–O3; formed O3–H4; Ea = 71.7 ± 0.7 kcal/mol

CCN1C[CH2:1][C:2](CN)([OH:3])C1 → CCN(C[CH3:1])C[C:2](CN)=[O:3] (rearrangement): broken C1–C2, O3–H4; formed C1–H4; Ea = 84.5 ± 0.7 kcal/mol

CCN1CC[C:1]([OH:2])([CH2:3]N)C1 → CCN1CC[C:1](=[O:2])C1.N[CH3:3] (loss of methylamine): broken C1–C3, O2–H4; formed C3–H4; Ea = 89.6 ± 0.7 kcal/mol

CCN1C[CH2:1][C:2](O)([CH2:3]N)C1 → CCN(C[CH3:1])C/[C:2](O)=[CH:3]/N (rearrangement): broken C1–C2, C3–H4; formed C1–H4; Ea = 105.6 ± 0.8 kcal/mol

CCN1CC[C:1](O)([CH2:2][NH2:3])C1 → CCN1CC[CH:1](O)C1.[CH2:2]=[NH:3] (fragmentation): broken C1–C2, N3–H4; formed C1–H4; Ea = 108.4 ± 0.7 kcal/mol